Calculated reaction energies (gas phase, electronic energies; ±0.6 kcal/mol)

From C=C1N=C([O-])[NH+]=C1O
  CC1=NC(=O)NC1=O   ΔE -32.5 kcal/mol
  C=C1N=C(O)N=C1O   ΔE -11.6 kcal/mol